Computed reactions, easiest found (gas phase, no zero-point energy; products apart; machine-learned potential, ±3 kJ/mol)

# C/C(=C(\N=O)ON)C(C)(C)O

| product | barrier (kJ/mol) | reaction energy (kJ/mol) | kind |
|---|---|---|---|
| C=C(/C(=[NH+]/[O-])ON)C(C)(C)O | 157 | -25 | [1,4] hydrogen shift |
| C=C(C)/C(C)=C(/N=O)ON.O | 300 | 59 | loss of water |
| C[C@H](C(C)(C)O)[C@]1(N=O)NO1 | 364 | 11 |  |
| C/C=C(\N=O)ON.CC(C)=O | 370 | 49 | loss of acetone |